Easiest reactions found, calculated (gas phase, no zero-point energy; relative to separate molecules; machine-learned potential, ±0.8 kcal/mol)

reaction, barrier, reaction energy (kcal/mol)
C#COc1ccccc1.C#[N+][O-] >> c1ccc(Oc2ccno2)cc1  15  -88
C#COc1ccccc1.C#[N+][O-] >> C#COC1=C[C@@H]2C=NO[C@@H]2C=C1  22  -12
C#COc1ccccc1.C#[N+][O-] >> [CH]N(OC#C)Oc1ccccc1  80  56
C#CCC=C.FB(F)F >> C=CC/C(F)=C/B(F)F  30  -1
C#CCC=C.FB(F)F >> C#CCC(CF)B(F)F  39  20